Calculated barriers for different R in [R]CC(=O)SC with cyclopentadiene (addition) (electronic energies, gas phase; relative to separate molecules; closed-shell steps only; lowest routes found)

R = bromo: C1=CCC=C1.CSC(=O)CBr → O=C(CBr)SCC1C=CCC1

barrier, eV
C1=CCC=C1.CSC(=O)CCO → O=C(CCO)SCC1C=CCC1: 2.38 ± 0.09
C1=CCC=C1.CSC(=O)CC#N → N#CCC(=O)SCC1C=CCC1: 2.18 ± 0.04
C1=CCC=C1.CSC(C)=O → CC(=O)SCC1C=CCC1: 2.33 ± 0.09
C1=CCC=C1.CSC(=O)CN(C)C → CN(C)CC(=O)SCC1C=CCC1: 2.32 ± 0.10
C1=CCC=C1.CSC(=O)CN → NCC(=O)SCC1C=CCC1: 2.60 ± 0.03
C1=CCC=C1.CSC(=O)CBr → O=C(CBr)SCC1C=CCC1: 2.44 ± 0.03
C1=CCC=C1.CSC(=O)CC(C)=O → CC(=O)CC(=O)SCC1C=CCC1: 2.14 ± 0.04
C1=CCC=C1.CSC(=O)CS → O=C(CS)SCC1C=CCC1: 2.13 ± 0.03